Calculated barriers (gas phase, electronic energies; closed-shell steps only; machine-learned potential)

reactant: C/C(=C/F)C([CH2:1]C)=[NH:2]
product: CC(=C/F)/C(=[CH:1]/C)[NH2:2]
bonds: broken C1–H3; formed N2–H3
barrier: 71.5 ± 0.6 kcal/mol

reactant: C/[C:2](C(=N)C[CH3:1])=[CH:3]/F
product: C[C@H:2]1C(=N)C[CH2:1][C@H:3]1F
bonds: broken C1–H4; formed C1–C3, C2–H4
barrier: 94.6 ± 0.6 kcal/mol

reactant: CCC(=[NH:1])/[C:2](C)=[CH:3]\F
product: CCC1=[N:1][C:2]1(C)[CH2:3]F
bonds: broken N1–H4; formed N1–C2, C3–H4
barrier: 96.5 ± 0.6 kcal/mol

reactant: CC[C:1](=[NH:2])/[C:3](C)=C\F
product: C/[CH:3]=C/F.CC[C:1]#[N:2]
bonds: broken C1–C3, N2–H4; formed C3–H4
barrier: 100.7 ± 0.6 kcal/mol

reactant: C/C(=C/F)[C:2]([CH2:1]C)=[NH:3]
product: C/C(=C/F)[C:2]#[N:3].C[CH3:1]
bonds: broken C1–C2, N3–H4; formed C1–H4
barrier: 104.4 ± 0.6 kcal/mol

---

reactant: CN1C[BH:1][C:2](=O)[C:3]1=O
product: CN1C[BH-:1]([C:2]#[O+])[C:3]1=O
bonds: broken C2–C3; formed B1–C3
barrier: 11.9 ± 0.6 kcal/mol

reactant: CN1C[BH:1][C:2](=O)C1=[O:3]
product: CN1C[BH:1][O:3]C1=[C:2]=O
bonds: broken B1–C2; formed B1–O3
barrier: 54.4 ± 0.6 kcal/mol

reactant: O=C1BC[N:2]([CH3:1])C1=[O:3]
product: O=C1BC[N:2]=C1[O:3][CH3:1]
bonds: broken C1–N2; formed C1–O3
barrier: 75.6 ± 0.6 kcal/mol

reactant: O=C1C(=[O:2])BCN1[CH3:1]
product: [O-]C1=C([OH:2])BC[N+]1=[CH2:1]
bonds: broken C1–H3; formed O2–H3
barrier: 78.7 ± 0.6 kcal/mol

reactant: CN1C[BH:1]C(=[O:2])C1=O
product: CN1C[B:1]=C([OH:2])C1=O
bonds: broken B1–H3; formed O2–H3
barrier: 92.1 ± 0.8 kcal/mol

---

reactant: CN1CC[O:1][N:2]([SH:3])C1
product: CN(CC[OH:1])C[N:2]=[S:3]
bonds: broken O1–N2, S3–H4; formed O1–H4
barrier: 44.0 ± 0.6 kcal/mol

reactant: CN1CC[O:1][N:2](S)[CH2:3]1
product: CN(CC[OH:1])/[CH:3]=[N:2]\S
bonds: broken O1–N2, C3–H4; formed O1–H4
barrier: 45.4 ± 2.1 kcal/mol

reactant: C[N:1]1CN(S)O[CH2:2]C1
product: C[NH+:1]1CN(S)O[CH-:2]C1
bonds: broken C2–H3; formed N1–H3
barrier: 76.5 ± 0.6 kcal/mol

reactant: CN1CN(S)[O:3][CH2:2][CH2:1]1
product: CN(CN(S)[OH:3])[CH:1]=[CH2:2]
bonds: broken C1–H4, C2–O3; formed O3–H4
barrier: 84.3 ± 0.6 kcal/mol

---

reactant: FC1=[CH:1][C@H]2CN[C@@H:2]1[PH:3]2
product: FC1=[CH:2]NC[C@@H]2[C@H:1]1[PH:3]2
bonds: broken C2–P3; formed C1–P3
barrier: 31.6 ± 2.1 kcal/mol

reactant: FC1=C[C@@H:1]2P[C@H:4]1[NH:3][CH2:2]2
product: FC1=C[CH:1]=[PH]=[CH:4]1.[CH2:2]=[NH:3]
bonds: broken C1–C2, N3–C4
barrier: 35.8 ± 0.6 kcal/mol

reactant: F[C:1]1=C[C@@H:2]2P[C@H]1[NH:4][CH2:3]2
product: F[C@@H:1]1C=[CH:2]P[C@H]1[N:4]=[CH2:3]
bonds: broken C2–C3, N4–H5; formed C1–H5
barrier: 59.4 ± 0.6 kcal/mol

reactant: FC1=[CH:1][C@@H]2P[C@H:4]1[NH:3][CH2:2]2
product: FC1=[CH:4]PC([CH:2]=[NH:3])[CH2:1]1
bonds: broken C2–H5, N3–C4; formed C1–H5
barrier: 59.5 ± 0.6 kcal/mol

reactant: F[C:1]1=[CH:2][C@H]2C[NH:3][C@@H:4]1[PH:5]2
product: F[C@@:1]12[CH2:2][C@@H](C[NH:3]1)[P:5]=[CH:4]2
bonds: broken N3–C4, P5–H6; formed C1–N3, C2–H6
barrier: 66.2 ± 0.6 kcal/mol

reactant: FC1=C[C@@H:1]2[CH2:2][NH:3][C@H:4]1[PH:5]2
product: FC(=C/[CH:1]=[PH:5])/[CH:4]=[N:3]\[CH3:2]
bonds: broken C1–C2, N3–H6, C4–P5; formed C2–H6
barrier: 95.6 ± 2.1 kcal/mol

---

reactant: CC[C:1](C)([Cl:2])[O:3][O:4]C(=O)O
product: CC[C:1](C)([O:3][Cl:2])[O:4]C(=O)O
bonds: broken C1–Cl2, O3–O4; formed C1–O4, Cl2–O3
barrier: 41.7 ± 0.7 kcal/mol

reactant: CCC(C)(Cl)O[O:1][C:2](=O)[OH:3]
product: CCC(C)(Cl)O[OH:1].O=[C:2]=[O:3]
bonds: broken O1–C2, O3–H4; formed O1–H4
barrier: 42.1 ± 0.7 kcal/mol

reactant: CC[C:1](Cl)([CH3:2])[O:3]OC(=O)O
product: CC[C:1](Cl)=[CH2:2].O=C(O)O[OH:3]
bonds: broken C1–O3, C2–H4; formed O3–H4
barrier: 66.9 ± 0.7 kcal/mol

---

reactant: CC[C:1](CN)([NH2:2])[OH:3]
product: CC[C:1](CN)=[O:3].[NH3:2]
bonds: broken C1–N2, O3–H4; formed N2–H4
barrier: 39.9 ± 0.5 kcal/mol

reactant: CC[C:1](CN)([NH2:2])[OH:3]
product: CC[C:1](CN)=[NH:2].[OH2:3]
bonds: broken C1–O3, N2–H4; formed O3–H4
barrier: 51.2 ± 0.5 kcal/mol

reactant: C[CH2:1][C:2](N)(CN)[OH:3]
product: C/[CH:1]=[C:2](/N)CN.[OH2:3]
bonds: broken C1–H4, C2–O3; formed O3–H4
barrier: 56.2 ± 0.5 kcal/mol

reactant: C[CH2:1][C:2](N)(CN)[OH:3]
product: C[CH3:1].NC[C:2](N)=[O:3]
bonds: broken C1–C2, O3–H4; formed C1–H4
barrier: 77.5 ± 0.5 kcal/mol